[1,4] hydrogen shift, calculated (gas phase, no zero-point energy; closed-shell steps only; ±2 kJ/mol)

barrier, reaction energy in kJ/mol
CS(=O)(=O)CC(C#N)C(=O)[O-] → CS(=O)([O-])=CC(C#N)C(=O)O: 99, 96
C#CCC(CBr)C(=O)[O-] → [CH-]=C=CC(CBr)C(=O)O: 119, 118
NC(=O)CCC(=O)[O-] → N/C([O-])=C/CC(=O)O: 127, 89
C=C(C)N(O)/C=C(\C=O)CC → C=C(C)/[N+]([O-])=C/C(C=O)CC: 138, 24
CNC#CNN → C=[NH+]/[C-]=C/NN: 211, 81
N#C/C=C1/OCS1 → N#CCC1=[S+][CH-]O1: 359, 152